Calculated barriers for different R in [R]C#N with 1-methoxybutadiene ([4+2] cycloaddition) (electronic energies, gas phase; relative to separate molecules; lowest routes found; from a machine-learned potential, ±0.03 eV)

R = carboxy: C=C/C=C\OC.N#CC(=O)O → COC1C=CCC(C(=O)O)=N1

| R | barrier (eV) | reaction energy (eV) |
|---|---|---|
| carboxy | 0.91 | -1.41 |
| bromo | 0.92 | -1.48 |
| chloro | 0.93 | -1.54 |
| H | 1.08 | -0.98 |
| silyl | 1.15 | -0.49 |
| 2-hydroxyethyl | 1.33 | -1.11 |